Computed reactions and their energies (gas phase, no zero-point energy; products apart; closed-shell steps only; machine-learned potential, ±0.6 kcal/mol)

**CC(C)(CCN)NO**
→ C=CC(C)(C)NO.N: reaction energy 14.3 kcal/mol
→ C=C(C)CCN.NO: reaction energy 21.3 kcal/mol
→ CNC(C)(O)CCN: reaction energy -29.8 kcal/mol
→ CC(C)=NO.CCN: reaction energy 6.3 kcal/mol
→ CC(C)CCN.N=O: reaction energy 31.5 kcal/mol

---

**CN/C(O)=N/CN**
→ C[NH2+]/C([O-])=N/CN: reaction energy 19.0 kcal/mol
→ C/N=C(\O)NCN: reaction energy 3.6 kcal/mol
→ CN=C=NCN.O: reaction energy 27.6 kcal/mol
→ C=N.CNC(=N)O: reaction energy 21.5 kcal/mol

---

**COC(=O)OC1=C(N)C1**
→ C=C([C]N)OC(=O)OC: reaction energy -4.8 kcal/mol
→ COC(=O)O.NC1=C=C1: reaction energy 20.4 kcal/mol
→ COC=O.NC1=CC1=O: reaction energy 0.2 kcal/mol
→ COC(=O)OC(C)=C=N: reaction energy -24.0 kcal/mol

---

**C=C(C)C1(C)C/C1=N/O**
→ C=C(C)C(C)(O)CC#N: reaction energy -64.4 kcal/mol
→ C=C(C)[C@@]1(C)C[C@H]1N=O: reaction energy 0.7 kcal/mol